Easiest calculated reactions found for CC(C)(C)c1ccccc1, by partner (gas phase, no zero-point energy; relative to separate molecules; from a machine-learned potential, ±0.9 kcal/mol)

barrier and reaction energy in kcal/mol
phosphaethene → CC(C)(C)C1=C[C@H]2C=C[C@@H]1PC2   18.3   -9.2
methylborane → CBC1C=CC(C(C)(C)C)=CC1   18.8   1.9
formonitrile oxide → CC(C)(C)C1=CC=C[C@H]2C=NO[C@@H]12   20.1   -12.6
hydrogen bromide → CC(C)(C)C1(Br)C=CCC=C1   34.2   13.3
ozone → CC(C)(C)[C@]12C=CC=C[C@H]1OOO2   11.4   -24.4